Computed reactions and their energies (gas phase, no zero-point energy; reactants and products apart; closed-shell steps only; ±0.6 kcal/mol)

reaction, reaction energy (kcal/mol)
BCC[C@H](O)[C@@H]1CO1>>CO[C@H]1BCC[C@@H]1O,-23.3
BCC[C@H](O)[C@@H]1CO1>>BCC/C(O)=C\CO,-11.9
BCC[C@H](O)[C@@H]1CO1>>BCC/C=C1\CO1.O,+22.6
BCC[C@H](O)[C@@H]1CO1>>BCCC=O.C1CO1,+18.7
C/C(=N/O)C(S)N=O>>C/C(=N/O)C([S-])[NH+]=O,+14.9
C/C(=N/O)C(S)N=O>>C[C@]1(N=O)[C@H](S)N1O,+23.8
C/C(=N/O)C(S)N=O>>C/C(=N/O)C1SN1O,+2.8
C/C(=N/O)C(S)N=O>>C/C(=C\N=O)N=O.S,+32.0
CC1OCC1(S)S>>CC1OCC1=S.S,+16.5
CC1OCC1(S)S>>C=O.CC=C(S)S,+9.1
CC1OCC1(S)S>>C=CC(S)(S)CO,-6.6
CC1OCC1(S)S>>COC(C)C(=S)S,-10.6
CC1(C)C(O)=C[C@H]2C[C@@H]1C[SiH2]2>>CC1(C)C(=O)[C@H]2[C@H]3C[C@@H]1C[Si@@H]23.[H][H],+30.0
CC1(C)C(O)=C[C@H]2C[C@@H]1C[SiH2]2>>CC1(C)C(=O)C[C@H]2C[C@@H]1C[SiH2]2,-8.4
CC1(C)C(O)=C[C@H]2C[C@@H]1C[SiH2]2>>CC(C)[C@H]1C[SiH2][C@@H](C=C=O)C1,+15.9
CC1(C)C(O)=C[C@H]2C[C@@H]1C[SiH2]2>>C=C(C)[C@H]1C[SiH2][C@@H](/C=C/O)C1,+23.5
C#C/C(C)=C/C(=S)SC>>C#CC(=C)/C=C(\S)SC,+13.0
C#C/C(C)=C/C(=S)SC>>C#CC(C)C=C=S.C=S,+44.2
O[C@H]1CNO[C@H]1S>>ONCC(O)C=S,+6.6
O[C@H]1CNO[C@H]1S>>OC1C[NH2+]O[C-]1S,+61.8
O[C@H]1CNO[C@H]1S>>O.SC1C=CNO1,+11.9
CCC(C)(S)C/N=N\S>>CCC(C)([S-])C/N=[NH+]\S,+33.4
CCC(C)(S)C/N=N\S>>CCC1(C)CS1.N=NS,+18.3
CCC(C)(S)C/N=N\S>>C=C(S)CC.C=NNS,+27.7
CC#CS/N=N\C>>CC#CSC.N#N,-58.9
C#CF.NC(N)O>>NC(O)[NH2+]/C=[C-]/F,+12.8
C#CF.NC(N)O>>C=C(F)OC(N)N,-50.3
CC1=CCC(CC=N)CC1>>C[C@@]12CC[C@@H](C=CN1)CC2,-6.4
CC1=CCC(CC=N)CC1>>CC1=CCC(/C=C/N)CC1,+1.9
CC1=CCC(CC=N)CC1>>C[C@@]12CC[C@@H](CC1)CC2=N,-16.7
C[C@H](F)[C@H]1NCCS1>>CC(F)/C=N\CCS,+17.1
C[C@H](F)[C@H]1NCCS1>>C/C(F)=C/NCCS,+17.1
C[C@H](F)[C@H]1NCCS1>>C=CC1NCCS1.F,+17.6
C[C@H](F)[C@H]1NCCS1>>C/C=C1/NCCS1.F,+10.4
C[C@H](F)[C@H]1NCCS1>>C/C(F)=C\NCCS,+19.9
C[C@H](F)[C@H]1NCCS1>>C=CN[C@@H](S)[C@H](C)F,+14.1
C[C@H](F)[C@H]1NCCS1>>C[C@H]1NCCS[C@H]1F,+1.2
NOC1=NC(N)CC1>>N.NOC1=CCC=N1,+24.8
NOC1=NC(N)CC1>>N=CCCC(=N)ON,+12.4
NOC1=NC(N)CC1>>N.NOC1=NC=CC1,+18.4
NOC1=NC(N)CC1>>N/C=N\C1(ON)CC1,+28.4
NOC1=NC(N)CC1>>C/C=C(\N=C\N)ON,+16.7
NOC1=NC(N)CC1>>NOC1=CCC(N)N1,+15.2
NOC1=NC(N)CC1>>CC/C(=N\C=N)ON,+10.8
NOC1=NC(N)CC1>>C=C(/N=C(\C)N)ON,+14.8